Easiest computed reactions found for O=C(F)Cc1ccco1, by partner (gas phase, no zero-point energy; relative to separate molecules; ±0.04 eV)

| partner | products | barrier (eV) | reaction energy (eV) |
|---|---|---|---|
| phosphaethene | O=C(F)C[C@@]12C=C[C@@H](O1)PC2 | 0.44 | -0.94 |
| hydroxyborane | OBOC(F)Cc1ccco1 | 0.69 | -1.85 |
| cyclopentadiene | O=C(F)CC1=C[C@@H]2[C@H](O1)[C@@H]1C=C[C@H]2C1 | 0.92 | -0.64 |
| methyl vinyl ether | CO[C@@H]1C[C@@]2(CC(=O)F)C=C[C@@H]1O2 | 1.27 | -0.50 |
| furan | O=C(F)C[C@@]12C=C[C@@H](O1)[C@@H]1OC=C[C@@H]12 | 1.32 | +0.02 |
| 2-methoxybutadiene | COC1=CC[C@@H]2C=CO[C@]2(CC(=O)F)C1 | 1.37 | -1.22 |
| nitrone | CN(O)Cc1ccoc1CC(=O)F | 1.43 | -1.07 |
| hydrogen cyanide | O=C(F)C[C@@]12C=C[C@@H](N=C1)O2 | 1.47 | +0.57 |